Computed activation energies (electronic energies, gas phase; relative to separate molecules; closed-shell steps only; from a machine-learned potential)

# C[C@@]12C[C@@]1(O)[C@@H]2N

| product | barrier (kJ/mol) |
|---|---|
| C=C(C)C(N)[C]O | 118 ± 2 |
| C[C@H]1CC(=O)[C@@H]1N | 268 ± 2 |


# C[C@@H]1CCC(C)(C)O[C@H]1C

| product | barrier (kJ/mol) |
|---|---|
| C=CC(C)CCC(C)(C)O | 307 ± 2 |
| C/C=C(\C)CCC(C)(C)O | 341 ± 2 |
| CC(=O)C(C)CCC(C)C | 385 ± 9 |
| C=COC(C)(C)CCCC | 482 ± 2 |


# CC1(O)CN1O

| product | barrier (kJ/mol) |
|---|---|
| C=NC(C)=O.O | 144 ± 2 |
| C=NC(C)(O)O | 173 ± 2 |
| C=[N+]=C(C)O.[OH-] | 176 ± 2 |
| CC(=O)CNO | 187 ± 2 |
| C=C(O)CNO | 238 ± 2 |


# C/C(O)=C1\SCCN=C1S

| product | barrier (kJ/mol) |
|---|---|
| C/C(O)=C1\SCCNC1=S | 86 ± 3 |
| CC(=O)C1=C=NCCS1.S | 184 ± 3 |
| C[C@@H](O)[C@]12SCCN=C1S2 | 207 ± 9 |
| CC(=O)C1=C(S)NCCS1 | 233 ± 3 |
| C=C/N=C(/S)C(=S)C(C)O | 252 ± 3 |


# C1CONSC1.N=C(N)C(O)F

| product | barrier (kJ/mol) |
|---|---|
| NC(N)(C(O)F)N1OCCCS1 | 152 ± 4 |


# N[C@@]1(Br)O[C@H]1NO

| product | barrier (kJ/mol) |
|---|---|
| NC(=O)C(Br)NO | 27 ± 2 |
| N=C(Br)C(O)NO | 121 ± 2 |
| N[C@@]1(Br)ON[C@H]1O | 217 ± 2 |


# O=CC1=C(S)CC1CS

| product | barrier (kJ/mol) |
|---|---|
| O/C=C1\C(=S)CC1CS | 28 ± 3 |
| C=C(S)/C(C=O)=C/CS | 149 ± 3 |
| O/C=C1/[C@@H]2CS[C@@]1(S)C2 | 176 ± 3 |
| O=C[C@@H]1[C@H]2CS[C@]1(S)C2 | 210 ± 3 |
| O=C[C@@]12SC[C@@H]1C[C@H]2S | 216 ± 9 |
| O/C=C1\C(S)=CC1CS | 346 ± 3 |


# C[C@@H](NN(C)S)[C@@H]1CCO1

| product | barrier (kJ/mol) |
|---|---|
| C/C(=C/CCO)NN(C)S | 292 ± 3 |
| C[C@@H](NN(C)S)[C@@H]1[CH-]C[OH+]1 | 383 ± 3 |